Lowest calculated barriers found (electronic energies, gas phase; products apart; machine-learned potential, ±0.5 kcal/mol)

Start: C/C(N)=C(/N)CO
1. C[C@H](N)[C@]1(N)CO1; barrier 51.2 kcal/mol, energy change 12.4 kcal/mol
2. C=C(N)C(C)(N)O; barrier 54.4 kcal/mol, energy change -5.2 kcal/mol
3. C/C(N)=C/N.C=O; barrier 61.9 kcal/mol, energy change 21.2 kcal/mol